Computed reactions, easiest found (gas phase, electronic energies; reactants and products apart; closed-shell steps only)

# C=C1/C(=C/O)[C@H]2[C@H](Cl)[C@H]2[C@@H]1C
- C=C1/C(=C/O)C/C(=C/Cl)C1C: activation energy 62 ± 2 kcal/mol, ΔE = -6 ± 1 kcal/mol
- C=C1C(=C/O)/C(=C/Cl)CC1C: activation energy 69 ± 2 kcal/mol, ΔE = -10 ± 1 kcal/mol
- CC1=C(C=O)[C@H]2[C@H](Cl)[C@H]2[C@@H]1C: activation energy 73 ± 1 kcal/mol, ΔE = -11 ± 1 kcal/mol  ([1,5] hydrogen shift)
- C[C@]12C[C@H]1[C@@H]1[C@@H](Cl)[C@@H]1/C2=C\O: activation energy 77 ± 2 kcal/mol, ΔE = +6 ± 1 kcal/mol


# C=NS[C@H](COC)[C@H](C)N
- CN=S.COC/C=C(/C)N: activation energy 47 ± 1 kcal/mol, ΔE = +32 ± 1 kcal/mol
- C=N.COCC(=S)C(C)N: activation energy 59 ± 1 kcal/mol, ΔE = +14 ± 1 kcal/mol
- C=CC(COC)SN=C.N: activation energy 71 ± 1 kcal/mol, ΔE = +18 ± 1 kcal/mol  (loss of ammonia)
- C/N=S1\NC(C)C1COC: activation energy 80 ± 2 kcal/mol, ΔE = +35 ± 1 kcal/mol
- C.C=NSC(C=N)COC: activation energy 86 ± 2 kcal/mol, ΔE = +17 ± 1 kcal/mol  (loss of methane)
- C=NSCCOC.CC=N: activation energy 102 ± 1 kcal/mol, ΔE = +19 ± 1 kcal/mol
- C=NS[C@@H](C[C@H](C)N)OC: activation energy 103 ± 1 kcal/mol, ΔE = -3 ± 1 kcal/mol


# CCCN(C)C(C)(O)CC
- C=C(CC)N(C)CCC.O: activation energy 49 ± 1 kcal/mol, ΔE = +13 ± 1 kcal/mol  (loss of water)
- C.CCCN(C)C(=O)CC: activation energy 71 ± 1 kcal/mol, ΔE = -8 ± 1 kcal/mol  (loss of methane)


# CC1=C(Cl)N(C)CCS1
- CC(=S)C1(Cl)CCN1C: activation energy 66 ± 2 kcal/mol, ΔE = +14 ± 1 kcal/mol  ([1,3] shift of a group)
- C=CS/C(C)=C(/Cl)NC: activation energy 72 ± 1 kcal/mol, ΔE = +13 ± 1 kcal/mol
- C=CSC(C)/C(Cl)=N/C: activation energy 74 ± 1 kcal/mol, ΔE = +7 ± 1 kcal/mol
- C=CN(C)C(Cl)C(C)=S: activation energy 81 ± 1 kcal/mol, ΔE = +15 ± 1 kcal/mol


# BC1=CC(C)(C)C=C1N
- BC1=C(N)C=C(C)C1C: activation energy 32 ± 1 kcal/mol, ΔE = -12 ± 1 kcal/mol  ([1,5] shift of a group)
- BC1=C(N)C(C)C(C)=C1: activation energy 48 ± 1 kcal/mol, ΔE = -8 ± 1 kcal/mol  ([1,5] shift of a group)
- BC1=CC(C)(C)CC1=N: activation energy 71 ± 1 kcal/mol, ΔE = -3 ± 1 kcal/mol  ([1,3] hydrogen shift)


# C[C@H](S)N(C)[C@@]1(C)CNCO1
- CC1=CNCO1.CNC(C)S: activation energy 66 ± 1 kcal/mol, ΔE = +20 ± 1 kcal/mol
- C.CN(C=S)C1(C)CNCO1: activation energy 81 ± 2 kcal/mol, ΔE = -1 ± 1 kcal/mol  (loss of methane)


# BC#CC(C)S.C=C(N)C(=C)Cl
- [BH2-]=C=C([NH2+]C(=C)C(=C)Cl)C(C)S: activation energy 16 ± 1 kcal/mol, ΔE = +15 ± 1 kcal/mol  (addition)


# C=C1CC(=C(C)CC)C1
- C=C1C[C@H]2[C@@H]1[C@]2(C)CC: activation energy 69 ± 1 kcal/mol, ΔE = +8 ± 1 kcal/mol